Calculated reaction energies (gas phase, no zero-point energy; relative to separate molecules; ±3 kJ/mol)

reaction, reaction energy (kJ/mol)
C1=NCCC1.N=CCC(=N)F>>N=CC[C@@](N)(F)[C@H]1CCC=N1,-93
C1=NCCC1.N=CCC(=N)F>>N=CC[C@@H](F)N[C@H]1CCC=N1,-56
C1=NCCC1.N=CCC(=N)F>>N=CC[C@@](N)(F)[C@@H]1C=NCC1,-85
C1=NCCC1.N=CCC(=N)F>>N=C(F)C[C@@H](N)[C@H]1C=NCC1,-79